Computed reactant, transition state and product (electronic energies, gas phase; from a machine-learned potential, ±0.5 kcal/mol)

N#CC(O)CCO → N=C1OCCC1O

Start (Å)
N 0.86 0.03 2.72
C 0.21 0.44 1.85
C -0.59 0.92 0.70
O -1.84 0.29 0.65
C 0.22 0.76 -0.59
C 0.75 -0.64 -0.79
O -0.36 -1.54 -0.78
H -0.78 1.98 0.87
H -1.69 -0.58 0.26
H -0.44 1.03 -1.41
H 1.06 1.45 -0.58
H 1.28 -0.71 -1.74
H 1.44 -0.90 0.01
H -0.04 -2.44 -0.70

Saddle point (Å), 65.3 kcal/mol above the start
N 0.48 -0.87 2.24
C -0.10 -0.28 1.37
C -0.64 0.84 0.55
O -2.00 0.62 0.27
C 0.24 0.83 -0.71
C 0.83 -0.60 -0.85
O 0.06 -1.44 -0.00
H -0.57 1.77 1.11
H -2.06 -0.25 -0.12
H -0.41 1.09 -1.55
H 1.03 1.57 -0.65
H 0.78 -0.96 -1.88
H 1.87 -0.60 -0.54
H 0.58 -1.64 1.21

Product (Å), -4.6 kcal/mol from the start
N -0.15 -1.12 2.11
C 0.09 -0.62 0.97
C -0.52 0.66 0.47
O -1.82 0.40 -0.04
C 0.38 1.01 -0.70
C 0.81 -0.37 -1.18
O 0.88 -1.17 0.01
H -0.55 1.42 1.25
H -2.32 -0.04 0.66
H -0.14 1.59 -1.46
H 1.24 1.57 -0.34
H 0.07 -0.81 -1.85
H 1.79 -0.39 -1.65
H 0.32 -2.02 2.21

Bond lengths, start to saddle to product (Å; atoms in order): O7-H14 0.96, 1.33, 2.42; N1-H14 4.31, 1.29, 1.02; C2-O7 3.35, 1.81, 1.36


CC1=C[C@@H](C)[C@]1(C)F → C/C=C/C(C)=C(\C)F (ring opening)

Start (Å)
C 1.30 -1.85 -1.19
C 0.25 -0.97 -0.63
C -0.94 -1.13 -0.03
C -1.25 0.36 0.08
C -1.52 0.93 1.45
C 0.17 0.54 -0.55
C 1.23 1.25 0.25
F 0.12 1.15 -1.81
H 2.26 -1.66 -0.71
H 1.43 -1.66 -2.25
H 1.05 -2.90 -1.05
H -1.49 -2.00 0.29
H -2.00 0.69 -0.63
H -1.51 2.02 1.43
H -0.78 0.60 2.18
H -2.50 0.62 1.81
H 0.98 2.30 0.37
H 1.34 0.79 1.23
H 2.19 1.18 -0.27

Saddle point (Å), 33.5 kcal/mol above the start
C 1.05 -1.81 -1.66
C 0.40 -0.84 -0.72
C -0.60 -1.02 0.21
C -1.27 0.23 0.33
C -1.82 0.77 1.62
C 0.61 0.56 -0.70
C 1.29 1.33 0.40
F 0.92 1.14 -1.90
H 2.14 -1.71 -1.65
H 0.72 -1.64 -2.68
H 0.79 -2.83 -1.38
H -0.78 -1.89 0.83
H -1.69 0.64 -0.57
H -1.62 1.84 1.69
H -1.36 0.28 2.48
H -2.90 0.64 1.68
H 0.93 2.36 0.44
H 1.13 0.85 1.36
H 2.37 1.37 0.19

Product (Å), -5.0 kcal/mol from the start
C 0.74 -1.73 -1.62
C 0.62 -0.54 -0.72
C -0.34 -0.66 0.39
C -1.26 0.25 0.73
C -2.22 0.08 1.86
C 1.36 0.56 -0.91
C 1.48 1.80 -0.10
F 2.19 0.60 -1.99
H 1.55 -1.63 -2.33
H -0.19 -1.89 -2.18
H 0.91 -2.63 -1.03
H -0.31 -1.60 0.93
H -1.32 1.17 0.16
H -2.07 0.85 2.62
H -2.11 -0.89 2.33
H -3.25 0.18 1.51
H 1.03 2.64 -0.61
H 1.00 1.67 0.87
H 2.54 2.02 0.05

Bond lengths, start to saddle to product (Å; atoms in order): C4-C6 1.56, 2.17, 3.10